Calculated relative energies of isomers, kcal/mol (electronic energies, gas phase; best shapes found; ±0.5 kcal/mol)

C=C=C=C1CNC(=C)C1(C)O < C=C=C=CCNC(=C)C(C)=O < C=C=[C-]/C(CN=C=C)=C(\C)[OH2+]
0.0, 1.7, 89.8

CC1(F)CC=CO1 < C=C(F)CCC=O ≈ CC(F)/C=C\C=O < C/C(F)=C\CC=O < C[C@]1(F)C[C@@H]1C=O < C=C(F)C/C=C\O
0.0, 11.3, 11.3, 11.5, 16.5, 19.4